Computed reactions and their energies (electronic energies, gas phase; reactants and products apart; machine-learned potential)

product, reaction energy (kcal/mol)

**COC(Br)/C(C)=C(\C)OC=N**
C#N.CO[C@H](Br)[C@@H](C)C(C)=O	-4 ± 1  (loss of hydrogen cyanide)
C#N.CO[C@H](Br)[C@H](C)C(C)=O	-4 ± 1  (loss of hydrogen cyanide)
C=C=C(C)C(Br)OC.NC=O	20 ± 1
[CH]N[C@](C)(C(C)=O)[C@H](Br)OC	30 ± 1  ([2,3] sigmatropic shift)
C=C1OCN[C@]1(C)[C@@H](Br)OC	-3 ± 1


**OC(S)=C=S**
OC([S-])=C=[SH+]	17 ± 1  ([1,4] hydrogen shift)
OC(=S)C=S	-23 ± 1  ([1,3] hydrogen shift)
OC1SC1=S	-11 ± 1
O.S=C=C=S	15 ± 2  (loss of water)
O=C=C=S.S	26 ± 2  (loss of hydrogen sulfide)
OC#CSS	13 ± 1  ([1,3] shift of a group)


**COCC(F)=S.C[C@]1(O)N[C@H]1F**
COC[C@](F)(S)O[C@@]1(C)N[C@H]1F	-11 ± 1  (addition)


**C=CN(N)C(=O)NC**
C/C=[N+](N)\C([O-])=N\C	22 ± 1  ([1,5] hydrogen shift)
C=C[NH+](N)/C([O-])=N/C	34 ± 1  ([1,3] hydrogen shift)
C=CN(N)/C(O)=N\C	20 ± 1  ([1,3] hydrogen shift)


**C=C=CNCN.[C-]#[N+]/N=C/C=C**
C#[N+][N-]C(C=C)NCNC=C=C	6 ± 1  (addition)


**CC[C@]1(N)O[C@@]1(Br)CCl**
CCC(=N)OC(Br)CCl	-17 ± 1
CC.N=C1OC1(Br)CCl	29 ± 1  (loss of ethane)